Easiest reactions found, calculated (electronic energies, gas phase; relative to separate molecules; products apart, ions in contact; closed-shell steps only)

reactant: F/N=C\NOCCl
product: N=CNF.O=CCl
reaction energy: -28.3 ± 0.5 kcal/mol
barrier: 39.0 ± 0.6 kcal/mol

reactant: F/N=C\NOCCl
product: N=C=[NH+]OCCl.[F-]
reaction energy: +20.2 ± 0.5 kcal/mol
barrier: 58.8 ± 0.5 kcal/mol

reactant: F/N=C\NOCCl
product: N=C(F)NOCCl
reaction energy: -51.2 ± 0.5 kcal/mol
barrier: 78.2 ± 0.5 kcal/mol

reactant: C[C@@H]1[C@]2(C)CC[C@@]1(C)[C@@]2(F)S
product: C[C@H]1[C@@]2(C)CC[C@]1(C)C2=S.F
reaction energy: +9.1 ± 0.8 kcal/mol
barrier: 43.0 ± 0.8 kcal/mol

reactant: C[C@@H]1[C@]2(C)CC[C@@]1(C)[C@@]2(F)S
product: C[C@@H]1CC[C@@](C)(C(F)=S)[C@@H]1C
reaction energy: -9.8 ± 0.8 kcal/mol
barrier: 61.3 ± 0.8 kcal/mol

reactant: P[C@@H]1C[C@]12CO2.S=CCC1CO1
product: [O-]C[C@@]1([O+]2C[C@@H]2CC=S)C[C@H]1P
reaction energy: +32.5 ± 0.8 kcal/mol
barrier: 53.1 ± 0.8 kcal/mol

reactant: CC#CCC(N)S
product: CC#CCC([NH3+])[S-]
reaction energy: +18.0 ± 0.5 kcal/mol
barrier: 31.3 ± 0.5 kcal/mol

reactant: CC#CCC(N)S
product: CC#CCC=N.S
reaction energy: +15.8 ± 0.5 kcal/mol
barrier: 42.1 ± 0.5 kcal/mol

reactant: CC#CCC(N)S
product: CC#C/C=C/N.S
reaction energy: +14.2 ± 0.5 kcal/mol
barrier: 49.1 ± 0.5 kcal/mol

reactant: CC#CCC(N)S
product: C=C=CC.N=CS
reaction energy: +20.2 ± 0.5 kcal/mol
barrier: 52.1 ± 0.5 kcal/mol

reactant: CC#CCC(N)S
product: CC#CC.NC=S
reaction energy: +5.0 ± 0.5 kcal/mol
barrier: 74.0 ± 0.5 kcal/mol

reactant: C=C(COC)C(C)(C)CC
product: C=C.COCC(C)=C(C)C
reaction energy: +24.6 ± 0.4 kcal/mol
barrier: 57.8 ± 0.4 kcal/mol

reactant: O=C(O)CCC(O)(O)c1ccncc1
product: O.O=C(O)CCC(=O)c1ccncc1
reaction energy: +8.9 ± 1.0 kcal/mol
barrier: 48.5 ± 1.0 kcal/mol

reactant: O=C(O)CCC(O)(O)c1ccncc1
product: O.O=C(O)C/C=C(\O)c1ccncc1
reaction energy: +16.9 ± 1.0 kcal/mol
barrier: 76.8 ± 1.0 kcal/mol

reactant: O=C(O)CCC(O)(O)c1ccncc1
product: O=C(O)CCC(=O)O.c1ccncc1
reaction energy: +3.0 ± 1.0 kcal/mol
barrier: 82.4 ± 1.0 kcal/mol

reactant: O=C(O)CCC(O)(O)c1ccncc1
product: CCC(=O)O.O=C(O)c1ccncc1
reaction energy: +1.0 ± 1.0 kcal/mol
barrier: 84.5 ± 1.0 kcal/mol

reactant: CNC1(S)CNS1
product: CNC(=S)CNS
reaction energy: -23.7 ± 0.5 kcal/mol
barrier: 18.9 ± 0.5 kcal/mol

reactant: CNC1(S)CNS1
product: C/N=C(\S)CNS
reaction energy: -11.1 ± 0.5 kcal/mol
barrier: 19.6 ± 0.5 kcal/mol

reactant: CNC1(S)CNS1
product: C[NH2+]C1([S-])CNS1
reaction energy: +13.9 ± 0.5 kcal/mol
barrier: 30.5 ± 0.5 kcal/mol

reactant: CNC1(S)CNS1
product: C/N=C1/CNS1.S
reaction energy: +9.1 ± 0.5 kcal/mol
barrier: 36.4 ± 0.5 kcal/mol

reactant: CNC1(S)CNS1
product: C=N.CNC(=S)S
reaction energy: -9.5 ± 0.5 kcal/mol
barrier: 51.3 ± 2.1 kcal/mol

reactant: CNC1(S)CNS1
product: CNSC(=S)NC
reaction energy: -27.5 ± 0.5 kcal/mol
barrier: 62.8 ± 0.5 kcal/mol

reactant: C/C=C(/CO)OCC
product: C=C.CCC(=O)CO
reaction energy: +2.4 ± 0.3 kcal/mol
barrier: 43.5 ± 0.3 kcal/mol

reactant: C/C=C(/CO)OCC
product: CCOC1(CC)CO1
reaction energy: +5.5 ± 0.3 kcal/mol
barrier: 56.6 ± 0.3 kcal/mol

reactant: C/C=C(/CO)OCC
product: C/C=C(\O)COCC
reaction energy: -5.3 ± 0.3 kcal/mol
barrier: 74.5 ± 0.4 kcal/mol

reactant: C/C=C(/CO)OCC
product: CC=C=CO.CCO
reaction energy: +29.2 ± 0.3 kcal/mol
barrier: 83.4 ± 0.3 kcal/mol

reactant: C/C=C(/CO)OCC
product: C=CC(=C)OCC.O
reaction energy: +6.1 ± 0.3 kcal/mol
barrier: 85.1 ± 0.3 kcal/mol